Loss of chloromethane, calculated barrier and reaction energy (electronic energies, gas phase; products apart; closed-shell steps only; from a machine-learned potential)

(barrier, reaction energy; kcal/mol)
CCC(Cl)OC → CCC=O.CCl: 73.3 ± 0.4, 8.3 ± 0.4
CO/C=N\C(Cl)=C(C)C → CC(C)=C=NC=O.CCl: 74.1 ± 0.7, 13.5 ± 0.6
COC(Cl)CCC(C)C → CC(C)CCC=O.CCl: 76.0 ± 0.6, 8.6 ± 0.6
CCCOC(O)(CC)CCl → CCCOC(=O)CC.CCl: 76.3 ± 0.7, -3.2 ± 0.7
CN[C@@H](PC)[C@@H](Cl)SC → CCl.CNC(C=S)PC: 86.9 ± 0.7, 17.8 ± 0.6
CC(C)(C)CCCCl → C=CC(C)(C)C.CCl: 92.3 ± 2.1, 24.9 ± 0.6
CSCCCCl → C=CSC.CCl: 93.0 ± 2.0, 23.3 ± 0.4
CCC(Cl)C(C)(C)C → C=CC(C)(C)C.CCl: 104.5 ± 0.6, 26.9 ± 0.6
CCC(Cl)CC → C=CCC.CCl: 105.8 ± 0.4, 28.5 ± 0.4
OB(O)C(Cl)CCCl → C=C(Cl)B(O)O.CCl: 107.6 ± 0.6, 26.2 ± 0.6